[R]CC(=O)OCN(C)C ([1,3] hydrogen shift): computed barriers against R (electronic energies, gas phase; closed-shell steps only; lowest routes found; from a machine-learned potential, ±0.8 kcal/mol)

R = propynyl: CC#CCC(=O)OCN(C)C → CC#C/C=C(/O)OCN(C)C

| R | barrier (kcal/mol) | reaction energy (kcal/mol) |
|---|---|---|
| dihydroxyboryl | 69.4 | 21.4 |
| propynyl | 71.5 | 23.6 |
| acetoxy | 74.4 | 28.6 |
| allyl | 76.8 | 30.7 |
| fluoro | 77.4 | 29.8 |